Computed barriers for different R in [R]c1ccccc1 with vinyl alcohol (addition) (electronic energies, gas phase; relative to separate molecules; lowest routes found; machine-learned potential, ±3 kJ/mol)

R = acetoxy: C=CO.CC(=O)Oc1ccccc1 → CC(=O)OC1=CC(CC=O)CC=C1

R,barrier / kJ/mol,reaction energy / kJ/mol
aminomethyl,188,11
acetoxy,190,6
ethyl,192,13
chloromethyl,192,10
chloro,194,9